Calculated relative energies of isomers, kcal/mol (gas phase, no zero-point energy; best shapes found; ±0.6 kcal/mol)

| isomer | energy |
|---|---|
| C=N/C=C(\C)CCC | 0.0 |
| C=C(/C=N\C)CCC | 5.5 |
| C/N=C/[C@]1(C)C[C@@H]1C | 5.7 |
| CCCC1(C)C=NC1 | 7.9 |

---

| isomer | energy |
|---|---|
| CC(C)(C)CC(=O)OC(=O)CC#N | 0.0 |
| CC(C)(C)/C=C(\O)OC(=O)CC#N | 19.2 |
| CC(C)(C)CC(=O)OC(=O)C=C=N | 19.3 |